Loss of methane, calculated barrier and reaction energy (electronic energies, gas phase; products apart; closed-shell steps only)

barrier, reaction energy in kcal/mol
CCC1=C(SC)C1(C)Br>>C.C/C=C1C(Br)=C/1SC  95.9 ± 0.6  35.6 ± 0.6
C/C=C/NCC>>C.C=N/C=C/C  86.9 ± 2.0  17.3 ± 0.4
CC/C=C(\C=O)C(C)F>>C.C=CC(=C=O)C(C)F  86.4 ± 2.1  20.5 ± 0.6
CC[C@H](C)[C@@H](C)COC>>C.CC[C@H](C)[C@@H](C)C=O  90.8 ± 2.0  -2.6 ± 0.4
C/C=N\c1cocc1O>>C.c1nc2cocc2o1  90.6 ± 0.6  11.5 ± 0.6
C/C(=N\O)C(C)CO>>C.CC1CO/C1=N\O  112.7 ± 0.6  27.9 ± 0.6
C[BH2-]OC(=[NH2+])CCC(C)=O>>C.C[BH2-]OC(=[NH2+])CC=C=O  88.8 ± 0.7  30.3 ± 0.7
CC(=O)[SiH2]CCO>>C.O=C1OCC[SiH2]1  69.9 ± 0.5  -1.2 ± 0.5
CC(=N)C(Br)[SiH](C)C>>C.C[SiH](C)C(Br)C#N  100.7 ± 0.6  7.9 ± 0.6
C[C@H](N)[C@H](N)[C@H](N)Cl>>C.N=C[C@H](N)[C@H](N)Cl  88.9 ± 2.1  18.3 ± 0.6
CSC(C)(S)CP>>C.CSC(=S)CP  83.5 ± 2.1  6.4 ± 0.5
C[BH2-]C(C#CC)C=[N+](C)C>>C.CBC(C#CC)/C=N\C  80.2 ± 0.7  -6.7 ± 0.7